Computed reactions, easiest found (gas phase, electronic energies; products apart; closed-shell steps only; ±0.5 kcal/mol)

Reactant: C/C=C(/N)OC=O
Product: CC=C=N.O=CO
Barrier: 35.1 kcal/mol
Reaction energy: 20.8 kcal/mol

Reactant: C/C=C(/N)OC=O
Product: CC(C=O)C(N)=O
Barrier: 39.0 kcal/mol
Reaction energy: -17.7 kcal/mol

Reactant: C/C=C(/N)OC=O
Product: C=CC(N)=O.C=O
Barrier: 55.3 kcal/mol
Reaction energy: 14.7 kcal/mol

---

Reactant: CC(N)(C#N)CO
Product: C=O.CC(N)=C=N
Barrier: 55.3 kcal/mol
Reaction energy: 50.8 kcal/mol

Reactant: CC(N)(C#N)CO
Product: [CH2-]C([NH3+])(C#N)CO
Barrier: 72.4 kcal/mol
Reaction energy: 69.6 kcal/mol

Reactant: CC(N)(C#N)CO
Product: C/C(C#N)=C\O.N
Barrier: 78.2 kcal/mol
Reaction energy: 11.3 kcal/mol

Reactant: CC(N)(C#N)CO
Product: CC1(N)COC1=N
Barrier: 80.0 kcal/mol
Reaction energy: 12.8 kcal/mol

Reactant: CC(N)(C#N)CO
Product: C=O.CC(N)C#N
Barrier: 93.7 kcal/mol
Reaction energy: 22.6 kcal/mol

Reactant: CC(N)(C#N)CO
Product: CC(=N)C#N.CO
Barrier: 106.8 kcal/mol
Reaction energy: 24.3 kcal/mol

---

Reactant: N#CC(N)(O)CC1CC1
Product: N.N#CC(=O)CC1CC1
Barrier: 40.5 kcal/mol
Reaction energy: 11.0 kcal/mol

Reactant: N#CC(N)(O)CC1CC1
Product: N#CC(=N)CC1CC1.O
Barrier: 57.8 kcal/mol
Reaction energy: 11.1 kcal/mol